Easiest reactions found, calculated (gas phase, no zero-point energy; products apart; from a machine-learned potential, ±0.03 eV)

CCC1=NPSC(C)C1

| product | reaction energy (eV) | barrier (eV) |
|---|---|---|
| CC[C-]1CC(C)SP=[NH+]1 | 0.65 | 2.19 |
| C=C(CC)N=P.CC=S | 2.67 | 2.51 |
| CCC(CC(C)=S)N=P | 1.62 | 2.80 |
| C/C=C(/CC(C)S)N=P | 1.59 | 2.86 |